Computed reactions, easiest found (gas phase, electronic energies; reactants and products apart; from a machine-learned potential, ±0.6 kcal/mol)

**C=P(C)(C)C.COCO**

| product | reaction energy (kcal/mol) | barrier (kcal/mol) | kind |
|---|---|---|---|
| CCP(C)(C)(C)OCO | -26.1 | 39.7 |  |
| COP(C)(C)(C)CCO | -24.1 | 68.9 |  |
| CC=P(C)(C)C.OCO | -5.7 | 69.7 |  |